Calculated reaction energies (gas phase, no zero-point energy; products apart)

**N=C(O)C(N)O**

| product | reaction energy (kcal/mol) |
|---|---|
| NC(=O)C(N)O | -15.4 ± 0.4 |
| N.N=C(O)C=O | 11.6 ± 0.4 |
| N=CC(=N)O.O | 10.8 ± 0.4 |
| N#CC(N)O.O | 14.4 ± 0.4 |
| N=CO.NC=O | 3.3 ± 0.4 |

**C=C(O)S/C(C)=C(\C)CO**

| product | reaction energy (kcal/mol) |
|---|---|
| C=C=O.CC(=S)C(C)CO | 10.9 ± 0.7 |
| C/C(S)=C(/C)CO.C=C=O | 14.8 ± 0.7 |
| C/C(=C\O)[C@@]1(C)S[C@]1(C)O | -8.1 ± 0.7 |
| C=C(O)S[C@@H](C)[C@]1(C)CO1 | 5.2 ± 0.7 |
| C#CO.CC(=S)C(C)CO | 44.6 ± 0.7 |

**C1=C2CSC2CCO1**

| product | reaction energy (kcal/mol) |
|---|---|
| C=C1C=[O+]CCC1[S-] | 29.8 ± 2.1 |
| C1=C2CSC2OCC1 | 1.3 ± 0.6 |
| C=C=COCCC=S | 34.5 ± 0.6 |
| C=C.O=CC1=CSC1 | 24.8 ± 0.6 |
| C1=CCCOC=1.C=S | 68.5 ± 0.6 |

**CC1NC=C=C(N)C1=O**

| product | reaction energy (kcal/mol) |
|---|---|
| CC1NC=CC(=N)C1=O | -41.8 ± 0.6 |
| CC1[NH2+]C=C=C([NH-])C1=O | 31.9 ± 0.6 |
| CC1=C(O)C(N)=C=CN1 | -14.2 ± 0.6 |
| C[C@@H]1N=CC2=C(N)[C@@]21O | 17.8 ± 0.6 |
| CC1C(=O)C(N)=C2CN21 | 4.6 ± 0.7 |